Computed reactant, transition state and product (gas phase, no zero-point energy; machine-learned potential, ±0.6 kcal/mol)

CCC(=C=CCN)OC → C=O.CCC#CCCN (loss of formaldehyde)

Reactant (Å):
C -2.00 -1.63 -1.71
C -2.19 -0.82 -0.43
C -0.91 -0.66 0.33
C -0.28 0.49 0.49
C 0.32 1.65 0.60
C 1.34 2.16 -0.37
N 2.58 2.45 0.34
O -0.47 -1.85 0.83
C 0.76 -1.79 1.52
H -1.32 -1.12 -2.39
H -2.95 -1.77 -2.22
H -1.58 -2.61 -1.48
H -2.58 0.17 -0.66
H -2.91 -1.32 0.22
H 0.11 2.29 1.45
H 1.45 1.44 -1.19
H 0.99 3.10 -0.80
H 3.00 1.59 0.68
H 3.26 2.88 -0.27
H 1.56 -1.44 0.86
H 0.69 -1.12 2.38
H 0.98 -2.80 1.86

Transition state (Å), 50.6 kcal/mol above it:
C -2.10 -1.54 -1.95
C -2.49 -0.81 -0.66
C -1.35 -0.13 -0.04
C -0.73 0.92 0.26
C 0.46 1.27 0.88
C 1.63 1.77 0.06
N 2.85 1.71 0.86
O -0.39 -1.56 0.60
C 0.72 -1.31 1.22
H -1.72 -0.84 -2.68
H -2.97 -2.05 -2.37
H -1.33 -2.28 -1.74
H -3.26 -0.06 -0.86
H -2.90 -1.52 0.06
H 0.40 1.74 1.86
H 1.66 1.21 -0.88
H 1.44 2.82 -0.20
H 3.14 0.75 0.97
H 3.60 2.20 0.38
H 1.65 -1.54 0.69
H 0.84 0.03 1.23
H 0.74 -1.47 2.30

Product (Å), at +8.0 kcal/mol:
C -2.00 -1.14 -2.06
C -2.37 -0.57 -0.69
C -1.23 0.04 -0.02
C -0.26 0.52 0.52
C 0.92 1.12 1.14
C 1.82 1.81 0.12
N 2.96 2.41 0.81
O -1.04 -3.32 0.62
C -0.20 -2.60 1.10
H -1.60 -0.37 -2.70
H -2.88 -1.57 -2.54
H -1.26 -1.93 -1.95
H -3.16 0.18 -0.80
H -2.77 -1.36 -0.06
H 0.62 1.85 1.90
H 2.09 1.09 -0.65
H 1.26 2.61 -0.36
H 3.59 1.69 1.15
H 3.50 2.98 0.17
H 0.74 -2.38 0.57
H 1.49 0.35 1.66
H -0.33 -2.13 2.08

Changing bonds at start, saddle and product (Å; atoms numbered as listed): C3-O8 1.37, 1.84, 3.43; C9-H21 1.09, 1.34, 3.44; C5-H21 3.31, 1.35, 1.09